Calculated start, saddle point and product (gas phase, no zero-point energy; machine-learned potential, ±2 kJ/mol)

CN(C)CC(=S)CN → C=C(S)CN.C=NC

20
reactant, positions in Å
C -0.3 -0.7 1.2
C -0.8 0.6 0.5
S 0.2 -0.7 2.8
C -0.2 -1.9 0.3
N 0.3 -3.1 0.9
N -0.1 0.8 -0.8
C -0.8 1.9 -1.5
C 1.3 1.2 -0.5
H -1.8 0.4 0.3
H -0.7 1.4 1.2
H -1.3 -2.1 -0.0
H 0.3 -1.7 -0.6
H 1.2 -3.1 1.1
H -0.2 -3.3 1.8
H -1.8 1.5 -1.7
H -0.3 2.0 -2.4
H -0.8 2.8 -0.9
H 1.4 2.1 0.0
H 1.8 0.4 -0.0
H 1.8 1.3 -1.5

20
transition state, 214 kJ/mol above the reactant
C -0.5 -0.7 0.9
C -1.3 0.2 0.2
S 0.7 0.0 1.9
C -0.4 -2.1 0.5
N 0.1 -3.1 1.5
N 0.1 1.0 -1.3
C -0.4 2.3 -1.3
C 1.4 1.0 -0.8
H -2.0 -0.2 -0.6
H -1.5 1.2 0.6
H -1.4 -2.5 0.2
H 0.3 -2.2 -0.4
H 1.0 -2.7 1.8
H -0.5 -3.1 2.3
H -1.5 2.3 -1.5
H 0.0 2.8 -2.2
H -0.2 2.9 -0.4
H 1.3 0.7 0.5
H 1.9 0.1 -1.1
H 1.9 1.9 -0.7

20
product, +57 kJ/mol relative to the reactant
C -1.5 -0.3 1.0
C -2.7 0.3 1.1
S -0.2 0.1 2.1
C -1.2 -1.3 -0.1
N -0.9 -2.7 0.4
N 1.8 0.7 -0.6
C 0.9 1.7 -1.1
C 3.1 0.8 -1.0
H -3.5 -0.0 0.5
H -2.9 1.0 1.9
H -2.0 -1.4 -0.7
H -0.3 -1.0 -0.7
H -0.1 -2.6 1.0
H -1.6 -3.0 1.0
H 0.5 2.2 -0.2
H 0.1 1.3 -1.7
H 1.4 2.5 -1.7
H 0.8 0.0 1.2
H 3.8 0.0 -0.7
H 3.4 1.6 -1.6

Bond lengths, start to saddle to product (Å; atoms in order): C2–N6 1.45, 2.16, 4.86; C8–H18 1.10, 1.31, 3.25; S3–H18 4.09, 1.65, 1.35


NCCC(=S)CF → C=C(S)CF.C=N

15
reactant, positions in Å
C -1.0 -0.3 0.6
C 0.5 -0.4 0.7
S -2.0 -1.5 0.3
C -1.5 1.1 0.7
F -0.6 2.0 1.2
C 1.2 0.0 -0.6
N 1.0 -0.8 -1.7
H 0.8 -1.5 0.9
H 0.9 0.2 1.6
H -1.8 1.5 -0.4
H -2.4 1.1 1.3
H 2.3 0.1 -0.4
H 0.9 1.1 -0.8
H 0.0 -0.8 -2.0
H 1.3 -1.7 -1.6

15
transition state, 143 kJ/mol above the reactant
C -0.7 -0.1 0.8
C 0.5 -0.3 1.3
S -1.6 -1.3 -0.1
C -1.4 1.2 0.8
F -0.6 2.2 1.4
C 1.3 -0.1 -1.2
N 0.6 -1.0 -1.8
H 0.9 -1.3 1.3
H 1.0 0.5 1.8
H -1.6 1.6 -0.2
H -2.3 1.2 1.3
H 2.3 -0.2 -0.9
H 0.9 0.9 -1.2
H -0.5 -1.1 -1.4
H 1.1 -1.9 -1.8

15
product, +83 kJ/mol relative to the reactant
C -0.8 -0.3 1.1
C -0.0 -0.4 2.2
S -1.5 -1.8 0.3
C -1.2 1.0 0.4
F -0.5 2.0 1.0
C 1.7 0.2 -1.5
N 0.7 -0.3 -2.1
H 0.2 -1.4 2.6
H 0.3 0.5 2.6
H -1.0 0.9 -0.6
H -2.2 1.2 0.6
H 2.7 0.1 -1.9
H 1.5 0.7 -0.6
H -1.1 -1.4 -0.9
H 1.0 -0.8 -3.0

Bond lengths, start to saddle to product (Å; atoms in order): C2–C6 1.55, 2.68, 4.10; N7–H14 1.01, 1.21, 2.44; S3–H14 3.07, 1.69, 1.34


C=C=CC(=O)C(=N)C=C → C=CC1=[NH+]C(=C)C=C1[O-] (ring closure (ring of 5))

16
reactant, positions in Å
C -0.9 2.4 1.8
C -1.3 1.8 0.7
C -1.6 1.3 -0.4
C -1.0 0.1 -1.1
O -1.3 -0.2 -2.2
C -0.0 -0.8 -0.3
N -0.2 -0.9 1.0
C 1.0 -1.4 -1.1
C 2.2 -1.8 -0.6
H -0.2 3.2 1.8
H -1.4 2.1 2.8
H -2.4 1.7 -1.0
H 0.4 -1.6 1.4
H 0.8 -1.6 -2.1
H 2.4 -1.7 0.5
H 2.9 -2.3 -1.2

16
transition state, 69 kJ/mol above the reactant
C -0.8 2.0 1.9
C -1.1 1.4 0.8
C -1.5 1.3 -0.5
C -0.9 0.3 -1.3
O -1.1 0.0 -2.5
C -0.1 -0.6 -0.4
N -0.3 -0.4 0.8
C 0.9 -1.5 -1.1
C 2.0 -1.9 -0.5
H -0.6 3.1 1.9
H -0.8 1.5 2.9
H -2.3 1.9 -0.9
H 0.4 -0.9 1.5
H 0.7 -1.8 -2.1
H 2.3 -1.7 0.5
H 2.7 -2.6 -1.0

16
product, -63 kJ/mol relative to the reactant
C -0.9 1.9 1.9
C -0.8 1.2 0.7
C -1.3 1.4 -0.6
C -0.8 0.4 -1.4
O -1.0 0.1 -2.6
C 0.1 -0.4 -0.6
N 0.1 0.1 0.6
C 0.8 -1.5 -1.1
C 1.7 -2.3 -0.3
H -1.5 2.7 2.0
H -0.3 1.5 2.8
H -2.0 2.2 -0.8
H 0.6 -0.3 1.4
H 0.7 -1.8 -2.1
H 1.9 -2.1 0.7
H 2.2 -3.1 -0.7

Changing bonds at start, saddle and product (Å; atoms numbered as listed): C2–N7 2.92, 2.00, 1.42